Calculated reactions (electronic energies, gas phase; relative to separate molecules; closed-shell steps only)

C1C[C:2](=[O:1])NS1.O=CC(N=[NH:4])=[CH2:3] → O=CC1=N[NH:4][C:2]2(CCSN2)[O:1][CH2:3]1 ([4+2] cycloaddition): formed O1-C3, C2-N4; activation energy 36.3 ± 0.9 kcal/mol

C1C[C:2](=[O:1])NS1.N=NC(=[CH2:3])[CH:4]=O → N=NC([CH2:3][C:2]1([OH:1])CCSN1)=[C:4]=O (addition): broken C4-H5; formed O1-H5, C2-C3; activation energy 62.0 ± 0.8 kcal/mol


CN(C)/[N:1]=C/N.S=C[CH2:2]N1CC1 → CN(C)[NH:1]C=[NH2+].[S-]/C=[CH:2]/N1CC1 (hydrogen transfer between molecules): broken C2-H3; formed N1-H3; activation energy 23.8 ± 0.8 kcal/mol


C/C=C/C(=C(\C(O)F)[OH:3])[NH:1][OH:2] → C/C=C/C(C(C(O)F)=[O:3])=[NH:1].[OH2:2] (loss of water): broken N1-O2, O3-H4; formed O2-H4; activation energy 24.5 ± 0.8 kcal/mol

C/C=C/C(NO)=C(/O)[CH:1]([OH:2])[F:3] → C/C=C/C(NO)=C(/O)[CH:1]=[O:2].[FH:3] (loss of hydrogen fluoride): broken C1-F3, O2-H4; formed F3-H4; activation energy 43.3 ± 0.8 kcal/mol

C/[CH:1]=[CH:2]/C(NO)=C(/O)C(F)[OH:3] → C[CH2:1][C@H:2]1C(NO)=C(O)[C@H](F)[O:3]1 (rearrangement): broken O3-H4; formed C1-H4, C2-O3; activation energy 62.9 ± 0.8 kcal/mol


C=C=CC#CC1=C[C:1](=S)[O:2]1 → C=C=CC#CC(C=[C:1]=S)=[O:2] (ring opening): broken C1-O2; activation energy 5.7 ± 0.7 kcal/mol

C=[C:1]=CC#CC1=[CH:2]C(=S)O1 → C=[C:1]1C=C=C=C2OC(=S)[CH:2]21 (ring closure (ring of 6)): formed C1-C2; activation energy 53.3 ± 0.7 kcal/mol


C[C@@:1]([C@@H]1CS1)([NH2:2])[F:3] → C[C:1](C1CS1)=[NH:2].[FH:3] (loss of hydrogen fluoride): broken C1-F3, N2-H4; formed F3-H4; activation energy 39.5 ± 0.5 kcal/mol

C[C@@:1](N)([F:2])[C@@H:3]1CS1 → C/[C:1](N)=[C:3]1/CS1.[FH:2] (loss of hydrogen fluoride): broken C1-F2, C3-H4; formed F2-H4; activation energy 49.0 ± 0.5 kcal/mol

C[C@@](N)(F)[C@@H:1]1[CH2:2][S:3]1 → CC(N)(F)/[CH:1]=[CH:2]/[SH:3] (rearrangement): broken C1-S3, C2-H4; formed S3-H4; activation energy 64.1 ± 2.1 kcal/mol

C[C@@](N)(F)[C@@H:1]1[CH2:2][S:3]1 → CC(N)(F)[C:1](=[CH2:2])[SH:3] (rearrangement): broken C1-H4, C2-S3; formed S3-H4; activation energy 65.5 ± 2.1 kcal/mol


CC(=C=C([NH2:1])[NH2:2])C(=O)CO → CC(=C=C([NH-:1])[NH3+:2])C(=O)CO ([1,3] hydrogen shift): broken N1-H3; formed N2-H3; activation energy 57.2 ± 0.7 kcal/mol

CC(C(=O)C[OH:3])=[C:1]=[C:2](N)N → CC1=[C:1]([CH:2](N)N)[O:3]CC1=O (rearrangement): broken O3-H4; formed C1-O3, C2-H4; activation energy 63.4 ± 0.8 kcal/mol


C[C@@H]1CO[CH2:4][S:3][C@H:2]1C#[CH:1] → CC(CO[CH:4]=[S:3])[CH:2]=C=[CH2:1] (rearrangement): broken C2-S3, C4-H5; formed C1-H5; activation energy 47.8 ± 0.6 kcal/mol

C[C@@H]1COC[S:3][C@H:2]1C#[CH:1] → CC1COC[S:3][CH:1]=C=[CH:2]1 ([1,3] shift of a group): broken C2-S3; formed C1-S3; activation energy 64.9 ± 2.1 kcal/mol

C(#[CH:1])[C@@H:2]1SCOC[C@H:3]1[CH3:4] → C(=[CH2:1])=[CH:2]SCOC[CH:3]=[CH2:4] (rearrangement): broken C2-C3, C4-H5; formed C1-H5; activation energy 65.5 ± 0.7 kcal/mol

C[C@H]1[C@H]([C:2]#[CH:1])[S:3]CO[CH2:4]1 → CC1C2[C-:2]3[CH2:1][CH:4]1OC[S+:3]23 (rearrangement): broken C4-H5; formed C1-C4, C1-H5, C2-S3; activation energy 71.1 ± 2.1 kcal/mol

C#C[C@@H]1SC[O:1][CH2:2][C@H:3]1C → C#CC(SC[OH:1])[C:3](C)=[CH2:2] (rearrangement): broken O1-C2, C3-H4; formed O1-H4; activation energy 81.0 ± 0.6 kcal/mol


CNC([OH:1])=[C:2]=C(C)C → CNC(=[O:1])[CH:2]=C(C)C ([1,3] hydrogen shift): broken O1-H3; formed C2-H3; activation energy 28.5 ± 0.6 kcal/mol

CC(C)=C=[C:2]([NH:1]C)[OH:3] → CC(C)=C=[C:2]=[O:3].C[NH2:1] (loss of methylamine): broken N1-C2, O3-H4; formed N1-H4; activation energy 38.0 ± 0.6 kcal/mol

CNC(=C=[C:2](C)[CH3:3])[OH:1] → CNC(C#[C:2]C)=[O:1].[CH4:3] (loss of methane): broken O1-H4, C2-C3; formed C3-H4; activation energy 59.3 ± 0.6 kcal/mol

CC(C)=C=[C:2]([NH:1]C)[OH:3] → CC(C)=C=[C:2]=[N:1]C.[OH2:3] (loss of water): broken N1-H4, C2-O3; formed O3-H4; activation energy 63.9 ± 0.6 kcal/mol

C[NH:1]C(O)=C=[C:2](C)[CH3:3] → C/[N:1]=C(\O)C#[C:2]C.[CH4:3] (loss of methane): broken N1-H4, C2-C3; formed C3-H4; activation energy 69.3 ± 0.6 kcal/mol


CO/[C:4](S)=[CH:3]/C.F[C:1]#C[SH:2] → CO[C@@H:4](S)[C@H:3](C)[C:1](F)=C=[S:2] (addition): broken S2-H5; formed C1-C3, H5-C4; activation energy 18.2 ± 0.7 kcal/mol

C/C=C(/OC)[SH:2].F[C:1]#CS → C/C=C(/OC)[S-:2].F[CH:1]=C=[SH+] (hydrogen transfer between molecules): broken S2-H3; formed C1-H3; activation energy 19.9 ± 0.7 kcal/mol


BC(NC)[CH3:1].COC1=C[C:2]#[PH]1 → B[C@H](NC)[CH2:1][C@H:2]1C=C(OC)P1 (addition): broken C1-H3; formed C1-C2, H3-C2; activation energy 16.7 ± 0.8 kcal/mol


C=C(CC(=[CH2:1])[O:2][CH2:3][CH3:4])NO → C=C(CC([CH3:1])=[O:2])NO.[CH2:3]=[CH2:4] (loss of ethylene): broken O2-C3, C4-H5; formed C1-H5; activation energy 47.7 ± 0.7 kcal/mol

C=C(C[C:1](OCC)=[CH2:2])N[OH:3] → C=C1C[C:1](OCC)([CH3:2])[O:3]N1 (rearrangement): broken O3-H4; formed C1-O3, C2-H4; activation energy 48.3 ± 0.7 kcal/mol

CCO[C:2](CC(=[CH2:1])[NH:4]O)=[CH2:3] → CCO[C:2]1([CH3:3])CC(=[N:4]O)[CH2:1]1 (rearrangement): broken N4-H5; formed C1-C2, C3-H5; activation energy 48.4 ± 0.7 kcal/mol

C=C(CC(=[CH2:1])[NH:2]O)OCC → C=C(C/C([CH3:1])=[N:2]\O)OCC ([1,3] hydrogen shift): broken N2-H3; formed C1-H3; activation energy 55.6 ± 0.7 kcal/mol


O=[N:3][C:2](F)(F)N=[CH2:1] → O=[N:3][CH2:1]N=[C:2](F)F ([1,3] shift of a group): broken C2-N3; formed C1-N3; activation energy 26.6 ± 0.6 kcal/mol

F[C:2](N=[CH2:1])([F:3])[N:4]=[O:5] → F[C:2]1=N[CH2:1][O:5][N:4]1[F:3] (rearrangement): broken C2-F3; formed C1-O5, F3-N4; activation energy 40.2 ± 0.6 kcal/mol

F[C:3](F)(N=[O:4])[N:2]=[CH2:1] → F[C:3](F)=N[OH:4].[CH:1]#[N:2] (loss of hydrogen cyanide): broken C1-H5, N2-C3; formed O4-H5; activation energy 42.0 ± 0.5 kcal/mol

O=N[C:2](F)(N=[CH2:1])[F:3] → O=N/[C:2](F)=N\[CH2:1][F:3] ([1,3] shift of a group): broken C2-F3; formed C1-F3; activation energy 64.2 ± 0.5 kcal/mol